Computed activation energies (gas phase, electronic energies; relative to separate molecules; closed-shell steps only)

Reactant: CC/C=C/F
Product: C#CCC.F
Barrier: 3.27 ± 0.02 eV

Reactant: CC/C=C/F
Product: FC1CCC1
Barrier: 3.58 ± 0.09 eV

---

Reactant: C=CC1(CC)BC1=C=O
Product: CCC1=CCOC#CB1
Barrier: 1.48 ± 0.03 eV

Reactant: C=CC1(CC)BC1=C=O
Product: C/C=C(\B=C=C=O)CC
Barrier: 1.58 ± 0.09 eV

Reactant: C=CC1(CC)BC1=C=O
Product: B=C1C(=O)CC=C1CC
Barrier: 1.64 ± 0.03 eV

Reactant: C=CC1(CC)BC1=C=O
Product: C=C=C(BC=C=O)CC
Barrier: 1.65 ± 0.03 eV

Reactant: C=CC1(CC)BC1=C=O
Product: C/C=C1/BC1=C=O.C=C
Barrier: 2.76 ± 0.03 eV

---

Reactant: C=CC(C)(C)C1(Cl)CC1(C)C
Product: CC1(C)C[C@@H]2C[C@@]1(Cl)C2(C)C
Barrier: 2.70 ± 0.09 eV

Reactant: C=CC(C)(C)C1(Cl)CC1(C)C
Product: C=CC(C)(C)C1=CC1(C)C.Cl
Barrier: 2.78 ± 0.03 eV

Reactant: C=CC(C)(C)C1(Cl)CC1(C)C
Product: C=CC(C)(C)C(Cl)C=C(C)C
Barrier: 3.00 ± 0.03 eV

Reactant: C=CC(C)(C)C1(Cl)CC1(C)C
Product: CC1(C)C=C1Cl.CC=C(C)C
Barrier: 3.23 ± 0.03 eV

Reactant: C=CC(C)(C)C1(Cl)CC1(C)C
Product: C[C@@H]1[C@@H]2C(C)(C)[C@]2(Cl)C1(C)C
Barrier: 4.30 ± 0.03 eV

---

Reactant: NC(=O)NC1CC1
Product: N/C(O)=N\C1CC1
Barrier: 1.99 ± 0.02 eV

Reactant: NC(=O)NC1CC1
Product: N=C(O)NC1CC1
Barrier: 2.10 ± 0.02 eV

Reactant: NC(=O)NC1CC1
Product: N=C([O-])[NH2+]C1CC1
Barrier: 2.20 ± 0.02 eV

Reactant: NC(=O)NC1CC1
Product: N.O=C=NC1CC1
Barrier: 2.25 ± 0.02 eV

Reactant: NC(=O)NC1CC1
Product: CCC=N.N=C=O
Barrier: 2.43 ± 0.02 eV

Reactant: NC(=O)NC1CC1
Product: C=CCOC(=N)N
Barrier: 2.96 ± 0.02 eV

Reactant: NC(=O)NC1CC1
Product: C1=CC1.N=C(N)O
Barrier: 3.35 ± 0.02 eV

Reactant: NC(=O)NC1CC1
Product: CC/C=N/C(N)=O
Barrier: 3.39 ± 0.02 eV

---

Reactant: CC1=NSC(=S)C1
Product: Cc1cc(S)sn1
Barrier: 2.14 ± 0.02 eV

Reactant: CC1=NSC(=S)C1
Product: C=C1SS1.CC#N
Barrier: 2.85 ± 0.02 eV

Reactant: CC1=NSC(=S)C1
Product: C=C1CC(=S)SN1
Barrier: 3.24 ± 0.02 eV

---

Reactant: C[C@@H]1C(=S)[C@@]1(C)C=C=N
Product: CC1=CC(=N)C(C)C1=S
Barrier: 0.51 ± 0.03 eV

Reactant: C[C@@H]1C(=S)[C@@]1(C)C=C=N
Product: C[C@@H]1C(=S)[C@@]1(C)[C@@H]1C=N1
Barrier: 2.80 ± 0.03 eV

---

Reactant: C#CC([SiH3])/C(CF)=N/O
Product: C#C/C([SiH3])=C(\CF)NO
Barrier: 2.47 ± 0.03 eV

Reactant: C#CC([SiH3])/C(CF)=N/O
Product: C=C1[C@@H]([SiH3])[C@@]1(CF)N=O
Barrier: 2.61 ± 0.03 eV

Reactant: C#CC([SiH3])/C(CF)=N/O
Product: C=C1[C@@H]([SiH3])[C@]1(CF)N=O
Barrier: 2.68 ± 0.03 eV

Reactant: C#CC([SiH3])/C(CF)=N/O
Product: C#CC([SiH2]F)/C(C)=N/O
Barrier: 3.12 ± 0.03 eV

---

Reactant: CC1CCS[SiH2]O1
Product: C=CCCS[SiH2]O
Barrier: 2.80 ± 0.02 eV

Reactant: CC1CCS[SiH2]O1
Product: C=CC(C)O[SiH2]S
Barrier: 3.08 ± 0.02 eV

Reactant: CC1CCS[SiH2]O1
Product: C/C=C/CS[SiH2]O
Barrier: 3.09 ± 0.02 eV

Reactant: CC1CCS[SiH2]O1
Product: CCC(C)O[SiH]=S
Barrier: 3.20 ± 0.09 eV

Reactant: CC1CCS[SiH2]O1
Product: CC(=O)CCS[SiH3]
Barrier: 3.24 ± 0.02 eV

---

Reactant: O=C(O)NC(O)F
Product: N=C(O)O.O=CF
Barrier: 1.14 ± 0.02 eV

Reactant: O=C(O)NC(O)F
Product: F.O=CNC(=O)O
Barrier: 1.56 ± 0.02 eV

Reactant: O=C(O)NC(O)F
Product: F.O=C(O)/N=C/O
Barrier: 2.18 ± 0.02 eV

Reactant: O=C(O)NC(O)F
Product: OC(O)=NC(O)F
Barrier: 2.33 ± 0.02 eV

Reactant: O=C(O)NC(O)F
Product: NC(=O)O.O=CF
Barrier: 2.37 ± 0.02 eV

---

Reactant: C=C1CC12CN2.SON1CSO1
Product: C(SON1CSO1)[C@@H]1C[C@]12CN2
Barrier: 1.23 ± 0.04 eV

---

Reactant: CC(O)NC=C=S
Product: C/C(O)=[NH+]/C=C/[S-]
Barrier: 1.37 ± 0.02 eV

Reactant: CC(O)NC=C=S
Product: CC1NC=C(S)O1
Barrier: 1.39 ± 0.02 eV

Reactant: CC(O)NC=C=S
Product: CC=O.N=CC=S
Barrier: 1.61 ± 0.09 eV

Reactant: CC(O)NC=C=S
Product: CC=O.NC=C=S
Barrier: 1.95 ± 0.02 eV

Reactant: CC(O)NC=C=S
Product: C/C=N/C=C=S.O
Barrier: 2.44 ± 0.02 eV

Reactant: CC(O)NC=C=S
Product: C/C=N\C=C=S.O
Barrier: 2.46 ± 0.02 eV

Reactant: CC(O)NC=C=S
Product: CC1NCC(=S)O1
Barrier: 2.68 ± 0.02 eV

---

Reactant: C=CC(=N)SC.NC(P)NCO
Product: CSC(=N)CCPC(N)NCO
Barrier: 1.81 ± 0.04 eV

Reactant: C=CC(=N)SC.NC(P)NCO
Product: C=CC(=N)PC(N)NCO.CS
Barrier: 3.00 ± 0.04 eV